Computed reactions, easiest found (gas phase, electronic energies; closed-shell steps only; ±0.6 kcal/mol)

{
  "reactant": "CC1(C#N)CCCO1",
  "reactions_kcal_mol": [
    {
      "product": "C=C(C#N)CCCO",
      "reaction_energy": 11,
      "barrier": 69
    },
    {
      "product": "CC(=C=N)CCC=O",
      "reaction_energy": 25,
      "barrier": 74
    },
    {
      "product": "C/C(C#N)=C/CCO",
      "reaction_energy": 7,
      "barrier": 84
    },
    {
      "product": "C=CCC(C)(O)C#N",
      "reaction_energy": 9,
      "barrier": 86
    }
  ]
}